Calculated relative energies of isomers, kJ/mol (gas phase, no zero-point energy; best shapes found; ±2 kJ/mol)

CC1=C(C)NC(C)C1  0
C/C=C/C(C)C(C)=N  45
CC[C@H]1C(C)=N[C@@H]1C  69
C=C[C@]1(C)C[C@@H](C)N1  108
C[C@H]1N[C@@]2(C)[C@@H]1[C@@H]2C  142
CC1=C(C)C1C(C)N  186

---

C/N=C(\C)NCF  0
CN1CNC1(C)F  56
C=C(F)NCNC  64